Isomers by computed energy, kcal/mol (electronic energies, gas phase; best shapes found)

isomer,energy
C=C[C@]12CC(=N)[C@@]1(C)[C@H]2N,0.0
C=C1NN[C@H]2/C(=C/C)[C@@]12C,20.8 ± 2.1
C/C=C1/CC2=C(C)C1NN2,66.1 ± 2.1

isomer,energy
CNCC(C)(ON)SC=O,0.0
C=NCC(C)(ON)SCO,9.2 ± 0.7
CN1CC(C)(ON)SCO1,30.2 ± 0.7
C=C(CN(C)OCS)ON,50.1 ± 0.7
C/C(=C\N(C)OCS)ON,51.4 ± 0.7